Calculated relative energies of isomers, kJ/mol (electronic energies, gas phase; best shapes found; ±2 kJ/mol)

| isomer | energy |
|---|---|
| CC1CCC(=O)CN1 | 0 |
| C=C(C)NCC(C)=O | 43 |
| C=C1CNC(C)CO1 | 88 |
| C=C(C)OCC(C)=N | 97 |
| C[C@@H]1CO[C@@]2(C)CN12 | 118 |
| C=COCC(C)N=C | 160 |
| C[C@@]12CO[C@]1(C)CN2 | 173 |
| C=C=CNC(C)CO | 195 |
| C#CCNC(C)CO | 203 |

| isomer | energy |
|---|---|
| CC1(C)CCCOC1CBr | 0 |
| CCCC(C)(C)C(=O)CBr | 3 |
| CC(C)(CCBr)CCC=O | 16 |
| C=CCC(C)(C)C(O)CBr | 53 |
| CC(C)(/C=C\Br)CCCO | 79 |
| CC(C)CCCO/C=C/Br | 97 |